Calculated barriers (gas phase, electronic energies; relative to separate molecules; closed-shell steps only)

Reactions of F/C=C\C1CC1.O=[C-]C12C[S+]1O2

| product | barrier (kcal/mol) |
|---|---|
| FC(C=C1CC1)O/C=C1\CSO1 | 36.9 ± 0.8 |

Reactions of CCC1=C(CNN)CCC1

| product | barrier (kcal/mol) |
|---|---|
| C=C1CCCC1CC.N=N | 51.7 ± 0.8 |
| CCC1=C(C=N)CCC1.N | 70.7 ± 0.7 |

Reactions of O=C1NCC1=S.OCOOCl

| product | barrier (kcal/mol) |
|---|---|
| O=C1NCC1(OOCO)SCl | 21.8 ± 2.2 |

Reactions of N=CCC=C=O.OC#CS

| product | barrier (kcal/mol) |
|---|---|
| O=C=CCCNC(O)=C=S | 20.3 ± 0.8 |
| O=C=C/C=C\N/C(O)=C/S | 30.6 ± 0.7 |
| N=CCC(C=O)C(S)=C=O | 35.4 ± 0.7 |

Reactions of CCSC(=O)S.CS[Si]1(C)CS1

| product | barrier (kcal/mol) |
|---|---|
| CCS[C@@]1(S)CS[Si@@](C)(SC)O1 | 30.2 ± 0.8 |
| CCS[Si](C)(SC)SCC(=O)S | 39.3 ± 0.8 |

Reactions of C[C@@H](N)N(C)[C@@H](S)Br

| product | barrier (kcal/mol) |
|---|---|
| CC(N)[NH+](C)C([S-])Br | 40.0 ± 0.6 |
| CC=N.CNC(S)Br | 62.1 ± 0.6 |

Reactions of CC(F)(Cl)P1=CN=1

| product | barrier (kcal/mol) |
|---|---|
| [C-]#[N+]PC(C)(F)Cl | 32.5 ± 0.5 |
| C#N.C/C(F)=P\Cl | 36.8 ± 0.5 |
| C#N.C/C(F)=P/Cl | 39.8 ± 0.5 |
| C/C(F)=P\N=C\Cl | 46.9 ± 0.5 |

Reactions of CCC(F)(C=S)CN

| product | barrier (kcal/mol) |
|---|---|
| CC[C@@]1(F)CN[C@@H]1S | 37.6 ± 0.6 |
| C=C.NC/C(F)=C\S | 52.8 ± 0.6 |
| C/C=C(/C=S)CN.F | 57.7 ± 0.6 |
| CCC1(F)CNSC1 | 60.1 ± 0.6 |
| CC/C(C=S)=C\N.F | 62.2 ± 0.6 |

Reactions of CC(Br)CP.CP(C)#CC=O

| product | barrier (kcal/mol) |
|---|---|
| CC(Br)C[PH2]=C(C=O)P(C)C | -4.2 ± 0.8 |

Reactions of C/N=N/C(O)F.C=CC1=NC1C

| product | barrier (kcal/mol) |
|---|---|
| C=C[C@@]1(N(N=C)[C@H](O)F)N[C@H]1C | 26.2 ± 0.9 |
| C[C@@H]1N=C1[C@H](C)N(C)/N=C(\O)F | 34.3 ± 0.9 |
| C[C@@H]1N=C1[C@@H](C)N(C)/N=C(\O)F | 35.0 ± 0.9 |
| C=NN([C@@H](O)F)[C@@H](C)C1=N[C@@H]1C | 35.0 ± 0.9 |

Reactions of C=C1C(C)CSCN1C

| product | barrier (kcal/mol) |
|---|---|
| C=C(C)C(=C)N(C)CS | 75.3 ± 0.7 |

Reactions of C=C(/C=C/P)OC(O)=S

| product | barrier (kcal/mol) |
|---|---|
| C=C(/C=C/P)OC(=O)S | 28.8 ± 0.6 |
| CC(=O)/C=C/P.O=C=S | 30.4 ± 0.7 |
| C=C(O)/C=C/P.O=C=S | 41.8 ± 0.6 |
| C=C1OC(=O)SC1CP | 54.3 ± 0.7 |
| O[C@@]12OC(=C[C@@H]1P)CS2 | 61.7 ± 0.6 |
| O[C@@]12CC(=C[C@@H](P)S1)O2 | 65.4 ± 0.6 |